Calculated reactions, lowest barriers found (gas phase, no zero-point energy; products apart; closed-shell steps only; from a machine-learned potential)

reaction, barrier, reaction energy (kcal/mol)
C[C@H]1CC2=C(S[C@@H]1N)C2=O >> C[C@H]1C=CC(=C=O)S[C@@H]1N  49.4 ± 0.7  -21.7 ± 0.7
C[C@H]1CC2=C(S[C@@H]1N)C2=O >> CC(/C=C1/C(=O)C1=S)CN  71.1 ± 0.7  31.6 ± 2.1
C[C@H]1CC2=C(S[C@@H]1N)C2=O >> C[C@H]1C[C@H]2C(=O)[C@]23N[C@H]1S3  79.5 ± 0.7  34.5 ± 0.7
C[C@H]1CC2=C(S[C@@H]1N)C2=O >> C[C@H]1C=C2C(O)=C2S[C@@H]1N  88.4 ± 0.7  28.6 ± 0.7
C[C@H]1CC2=C(S[C@@H]1N)C2=O >> CCCC1=C(SC=N)C1=O  105.0 ± 0.7  10.2 ± 0.7
CCS/N=C(\C)C(C)C >> CC(=N)C(C)C.CC=S  60.0 ± 0.6  17.6 ± 0.6
CCS/N=C(\C)C(C)C >> C=C.CC(C)C(C)N=S  63.4 ± 0.6  48.9 ± 2.1
CCS/N=C(\C)C(C)C >> CC1=NSCC1.CCC  112.7 ± 0.7  5.7 ± 0.6
C=C=C(C=C)[SiH2]C >> C=C1CC=C1[SiH2]C  38.2 ± 0.5  -1.2 ± 0.5
C=C=C(C=C)[SiH2]C >> C#C/C(=C\C)[SiH2]C  51.1 ± 0.5  0.3 ± 0.5
C=C=C(C=C)[SiH2]C >> C=CC(C=C)=[SiH]C  53.9 ± 0.6  8.0 ± 0.5
C=C=C(C=C)[SiH2]C >> C=C1/C(=C/C)[SiH]1C  60.2 ± 0.5  11.2 ± 0.5
C=C=C(C=C)[SiH2]C >> C#C.CC#C[SiH2]C  69.3 ± 0.5  33.6 ± 0.5
C=C=C(C=C)[SiH2]C >> C#C/C(=C/C)[SiH2]C  82.1 ± 0.5  2.6 ± 0.5